Lowest calculated barriers found (gas phase, electronic energies; products apart, ions in contact)

O=CCCC[N+](=O)[O-]
1. C=CCC=O.O=NO; barrier 52.8 ± 0.6 kcal/mol, ΔE 21.4 ± 0.6 kcal/mol
2. O=[N+](O)CC/C=C/[O-]; barrier 55.6 ± 2.1 kcal/mol, ΔE 50.6 ± 2.1 kcal/mol  ([1,5] hydrogen shift)
3. O=CCCCON=O; barrier 64.8 ± 0.6 kcal/mol, ΔE 2.9 ± 0.6 kcal/mol  ([1,2] shift of a group)
4. O=CCC/C=[N+](\[O-])O; barrier 66.4 ± 0.6 kcal/mol, ΔE 11.8 ± 0.6 kcal/mol  ([1,3] hydrogen shift)
5. O=CCC/C=[N+](/[O-])O; barrier 70.8 ± 0.6 kcal/mol, ΔE 14.3 ± 0.6 kcal/mol  ([1,3] hydrogen shift)
6. C=C.C=C[O-].O=[N+]=O; barrier 89.8 ± 2.1 kcal/mol, ΔE 83.3 ± 2.1 kcal/mol